Lowest calculated barriers found (gas phase, electronic energies; relative to separate molecules; products apart, ions in contact; from a machine-learned potential, ±3 kJ/mol)

C1=CC12N=N2.N#C[C@@H]1S[C@@H]1F

| product | barrier (kJ/mol) | reaction energy (kJ/mol) | kind |
|---|---|---|---|
| N#C[C@H]([S-])[C@@H](F)[N+]1=NC12C=C2 | 178 | 48 |  |

CC1=NNC(Br)N(O)C1

| product | barrier (kJ/mol) | reaction energy (kJ/mol) | kind |
|---|---|---|---|
| CC1=NNC=[N+](O)C1.[Br-] | 63 | 40 | dissociation |
| CC1=NNC(Br)N=C1.O | 264 | -113 | loss of water |
| CC1=NNC(Br)=NC1.O | 280 | -115 | loss of water |
| C/C(CNO)=N/N=C/Br | 281 | 79 |  |